[R]CC(=O)OC(=O)CN: computed barriers for 6 substituents R (electronic energies, gas phase; products apart; lowest routes found; ±0.8 kcal/mol)

R = fluoromethyl: NCC(=O)OC(=O)CCF → NC=C=O.O=C(O)CCF

R,barrier relative to R = H / kcal/mol,reaction energy / kcal/mol
carboxy,-1,29
H,0,30
4-pyridyl,1,30
fluoromethyl,1,30
dimethylphosphino,1,31
methoxymethyl,2,30
(R = H: 41 kcal/mol)